Easiest reactions found, calculated (electronic energies, gas phase; relative to separate molecules)

Start: CB1C(=S)CC1C

| product | reaction energy (kcal/mol) | barrier (kcal/mol) |
|---|---|---|
| CB1S[C@@]12C[C@@H]2C | -15 ± 1 | 11 ± 1 |
| C=CCC(=S)BC | -1 ± 1 | 22 ± 1 |
| C/B=C(\C)CC=S | +17 ± 1 | 36 ± 1 |
| CB=C(C)CC=S | +16 ± 1 | 36 ± 1 |
| C=C(C)[BH-](C)C#[S+] | +12 ± 1 | 44 ± 1 |

---

Start: C/C(Cl)=N/O.NC1C=C1CCl

| product | reaction energy (kcal/mol) | barrier (kcal/mol) |
|---|---|---|
| C/C(Cl)=N/O[C@@H]1[C@@H](N)[C@H]1CCl | -40 ± 1 | 46 ± 1 |

---

Start: C=C(Br)C(F)(Cl)Cl

| product | reaction energy (kcal/mol) | barrier (kcal/mol) |
|---|---|---|
| F/C(Cl)=C(\Br)CCl | -1 ± 1 | 54 ± 2 |
| F[C@@]1(Cl)C[C@@]1(Cl)Br | +13 ± 1 | 66 ± 2 |
| FCC(Br)=C(Cl)Cl | +2 ± 1 | 71 ± 1 |
| FC1(Br)CC1(Cl)Cl | +14 ± 1 | 76 ± 2 |